Isomers, calculated energies in kcal/mol (electronic energies, gas phase; best shapes found)

| isomer | energy |
|---|---|
| CC(=O)NC(=O)CC(=O)C1CC1 | 0.0 |
| CC(=O)/N=C(/O)CC(=O)C1CC1 | 13.4 ± 0.8 |
| C/C(O)=[NH+]/C(=O)/C=C(\[O-])C1CC1 | 31.0 ± 0.8 |

---

| isomer | energy |
|---|---|
| O=C(C(=S)Cl)C(Cl)Cl | 0.0 |
| O=C1SC1(Cl)C(Cl)Cl | 1.7 ± 0.6 |
| OC(C(=S)Cl)=C(Cl)Cl | 4.7 ± 0.6 |
| S=C(Cl)[C@]1(Cl)O[C@H]1Cl | 18.8 ± 0.6 |
| S=C1OC1(Cl)C(Cl)Cl | 18.9 ± 0.6 |
| Cl[C-]1[S+]2OC12C(Cl)Cl | 29.3 ± 0.6 |
| ClC(Cl)[C@]12O[C@@]1(Cl)S2 | 55.7 ± 0.6 |

---

| isomer | energy |
|---|---|
| CO[C@@H](C)[C@H]1CNC1=S | 0.0 |
| COC(/C=C/N)CC=S | 11.6 ± 0.6 |
| CO[C@H]1CC(=S)[C@@H]1CN | 13.2 ± 0.6 |
| COC1CC([S-])=C1C[NH3+] | 29.7 ± 0.6 |

---

| isomer | energy |
|---|---|
| N=C1OCOC=C1SO | 0.0 |
| N=C1OCOCC1=S=O | 10.1 ± 0.7 |
| N=C1OCOC2C1S2=O | 20.9 ± 0.7 |

---

| isomer | energy |
|---|---|
| CCCCC(C)C(=O)O | 0.0 |
| C/C=C(/O)OCCCC | 36.9 ± 0.4 |
| CCC[CH-]/[O+]=C(/O)CC | 87.1 ± 0.4 |